Loss of propene, calculated reaction energy and barrier (electronic energies, gas phase; products apart; closed-shell steps only; from a machine-learned potential)

reaction energy, barrier in kcal/mol
CC(C)OC(F)=C=O | C=CC.O=CC(=O)F | -16.4 ± 0.6 | 30.1 ± 0.6
C=CCC(C)(O)C(=N)C=S | C=CC.CC(=O)C(=N)C=S | 12.8 ± 0.7 | 44.1 ± 0.7
C=C(CBr)OC(C)C | C=CC.CC(=O)CBr | 9.0 ± 0.6 | 45.5 ± 0.6
CC(Cl)CP | C=CC.PCl | 13.1 ± 0.3 | 66.2 ± 0.4
CCSC(=O)CC(C)C | C=C(O)SCC.C=CC | 46.0 ± 0.6 | 66.9 ± 0.6
C=CS(=O)(=O)CCC(=C)C | C=CC.C=CS(=O)(=O)C=C | 29.6 ± 0.7 | 80.2 ± 2.1
C=CS(=O)(=O)CCCC | C=CC.C=CS(=C)(=O)O | 70.4 ± 0.7 | 89.5 ± 0.7
C=C(C)[C@@]1(O)CCN[C@H]1C=O | C=CC.O=CC1NCCC1=O | 11.8 ± 0.8 | 93.3 ± 0.8
C=C(C)C(C)(C)C[SiH3] | C=CC.CC(C)=C[SiH3] | 22.1 ± 0.6 | 104.7 ± 0.6